Loss of ammonia: 6 computed examples (gas phase, electronic energies; products apart; closed-shell steps only; ±0.6 kcal/mol)

(barrier, reaction energy; kcal/mol)
- C=C(CO)CC(C)(N)O → C=C(O)CC(=C)CO.N: 71.0, 18.3
- C=CCOC(C)(C)N → C=CCOC(=C)C.N: 77.3, 16.1
- CO/C(N)=C(/C)CCCN → C=CC/C(C)=C(/N)OC.N: 74.6, 14.1
- CO[C@@](C)(N)P(N)[C@@H](Cl)Br → C=C(OC)P(N)C(Cl)Br.N: 73.0, 17.1
- C=N/C(O)=C/C(C)N → C=NC(=O)/C=C/C.N: 24.8, 6.0
- C=CN(C)C(=C)/C=N/N → C=CN(C)C(=C)C#N.N: 61.2, -17.5